Loss of hydrogen cyanide, calculated barrier and reaction energy (gas phase, electronic energies; products apart; closed-shell steps only; from a machine-learned potential)

(barrier, reaction energy; kcal/mol)
C=NC/C(Cl)=C(\S)CC>>C#N.C=C(Cl)C(S)CC  47.6 ± 0.6  3.7 ± 0.6
C=NC1(C#N)CO1>>C#N.N=C=C1CO1  65.5 ± 0.5  45.2 ± 0.5
CCN(NC=N)C(=O)CBr>>C#N.CCN(N)C(=O)CBr  66.6 ± 0.7  13.6 ± 0.7
C=N/C(=N/C(C)=O)SN>>C#N.CC(=O)N[C]SN  69.7 ± 0.7  31.5 ± 0.6
CCC(Br)SC#N>>C#N.CCC(=S)Br  83.1 ± 2.1  18.7 ± 0.5
C[C@@H](Br)[C@@H](N)C=N>>C#N.CC(Br)CN  98.5 ± 2.1  9.8 ± 0.5